Calculated reaction energies (electronic energies, gas phase; reactants and products apart; closed-shell steps only; from a machine-learned potential)

reaction, reaction energy (kJ/mol)
C=CO/N=C(\C)SOSC >> C=CO/N=C(\C)SO.C=S  41 ± 3
C/C=C1/NN1C.NNSC(F)=S >> C[C@H](S[C@@H](F)SNN)C1=NN1C  -34 ± 4
NNCC=C=C=S >> [NH-]NC/C=C/C#[S+]  99 ± 9
NNCC=C=C=S >> N=[NH+]CCC#C[S-]  103 ± 9